Computed reactions and their energies (electronic energies, gas phase; products apart; machine-learned potential, ±0.8 kcal/mol)

# COC/C=C/N(C)CB(O)O
1. COCCC1OB(O)CN1C; energy change -4.8 kcal/mol
2. C=CCN(C)CB(O)O.C=O; energy change +15.0 kcal/mol
3. C=C=CN(C)CB(O)O.CO; energy change +30.2 kcal/mol